Partners for C=CC(=O)CC(F)F: lowest computed barriers found (gas phase, electronic energies; relative to separate molecules; from a machine-learned potential, ±3 kJ/mol)

| partner | products | barrier (kJ/mol) | reaction energy (kJ/mol) |
|---|---|---|---|
| methylamine | CNC/C=C(\O)CC(F)F | 37 | -66 |
| dimethylamine | CN(C)C/C=C(\O)CC(F)F | 41 | -66 |
| nitric acid | O=[N+]([O-])OC/C=C(\O)CC(F)F | 52 | -38 |
| hydrogen chloride | O/C(=C\CCl)CC(F)F | 58 | -37 |
| 2-methoxybutadiene | COC1=CCC(C(=O)CC(F)F)CC1 | 66 | -183 |
| hydroxylamine | NOC/C=C(\O)CC(F)F | 94 | -40 |
| hydrogen fluoride | O/C(=C\CF)CC(F)F | 98 | -15 |
| methyl vinyl ether | COC1CC=C(CC(F)F)OC1 | 136 | -100 |
| boron trifluoride | O=C(CC(F)F)C(F)CB(F)F | 174 | 79 |
| trimethylphosphine | CP(C)CC/C=C(\O)CC(F)F | 211 | -66 |